Ring closure (ring of 4), calculated (gas phase, no zero-point energy; closed-shell steps only; from a machine-learned potential, ±0.5 kcal/mol)

barrier, reaction energy in kcal/mol
C=NC(=N)C(C)C>>CC(C)C1=NCN1  35.9  8.6
C=C(F)C1=CCC1>>FC1=C2CCC2C1  57.4  31.2
C/C(C=C(N)N)=C\O>>CC1=CC(N)(N)C1O  40.1  11.6
C=C(CC(C)S)N=N>>CC(S)CC1=NNC1  37.8  6.7
C=N/C(CCC)=N/CC>>CCCC1=NCN1CC  34.1  6.2
CC/C=C(C)/C(O)=C/CO>>CC[C@@H]1C(C)=C(O)[C@H]1CO  46.4  8.6